Computed reactions, easiest found (electronic energies, gas phase; reactants and products apart; closed-shell steps only)

O=C1C=CNC1=O
- O=C1C=CN=C1O: energy change 14.6 ± 0.5 kcal/mol   barrier 57.4 ± 0.5 kcal/mol  ([1,3] hydrogen shift)
- O=C1NC=C=C1O: energy change 60.0 ± 0.5 kcal/mol   barrier 84.8 ± 0.5 kcal/mol  ([1,3] hydrogen shift)
- O=c1ccnco1: energy change -3.2 ± 0.5 kcal/mol   barrier 89.1 ± 2.1 kcal/mol
- O=C1N=CC=C1O: energy change 12.6 ± 0.5 kcal/mol   barrier 115.5 ± 0.5 kcal/mol  ([1,5] hydrogen shift)

* * *

COCC(O)(Cl)COC
- COCC(=O)COC.Cl: energy change 13.0 ± 0.6 kcal/mol   barrier 35.5 ± 0.6 kcal/mol  (loss of hydrogen chloride)
- COC[C@@H](O)[C@H](Cl)OC: energy change 0.0 ± 0.6 kcal/mol   barrier 60.1 ± 0.6 kcal/mol
- C.COCC(O)(Cl)C=O: energy change 0.2 ± 0.6 kcal/mol   barrier 94.7 ± 2.1 kcal/mol  (loss of methane)
- COC.COCC(=O)Cl: energy change 12.5 ± 0.6 kcal/mol   barrier 97.8 ± 0.6 kcal/mol

* * *

CN(N)C=C=O
- C=[N+](N)/C=C/[O-]: energy change 10.1 ± 0.4 kcal/mol   barrier 33.1 ± 0.4 kcal/mol  ([1,4] hydrogen shift)
- C[N+](=N)/C=C/[O-]: energy change -3.9 ± 0.4 kcal/mol   barrier 33.8 ± 0.5 kcal/mol  ([1,4] hydrogen shift)
- C/N=C\C(N)=O: energy change -49.5 ± 0.4 kcal/mol   barrier 37.1 ± 0.4 kcal/mol  ([1,3] shift of a group)
- C#CO.CN=N: energy change 37.9 ± 0.4 kcal/mol   barrier 46.8 ± 0.5 kcal/mol
- CN([NH3+])C#C[O-]: energy change 49.4 ± 0.4 kcal/mol   barrier 56.5 ± 0.4 kcal/mol  ([1,3] hydrogen shift)
- CC(=O)/C=N/N: energy change -31.1 ± 0.4 kcal/mol   barrier 60.6 ± 0.4 kcal/mol  ([1,3] shift of a group)

* * *

C/N=C(\Cl)OC(C)C
- C=CC.CNC(=O)Cl: energy change 1.7 ± 0.6 kcal/mol   barrier 41.6 ± 0.6 kcal/mol  (loss of propene)
- C/N=C(/O)Cl.C=CC: energy change 19.4 ± 0.6 kcal/mol   barrier 60.5 ± 0.6 kcal/mol  (loss of propene)
- C/N=C/OC(C)CCl: energy change 3.1 ± 0.6 kcal/mol   barrier 85.0 ± 0.6 kcal/mol

* * *

CNCC/C=C(\C)C(Cl)C#N
- CNCC/C=C(\C)C1(Cl)C=N1: energy change 36.9 ± 0.8 kcal/mol   barrier 78.2 ± 2.2 kcal/mol
- C=C=CCCNC.N=C=CCl: energy change 65.4 ± 0.8 kcal/mol   barrier 85.4 ± 0.8 kcal/mol
- CNCC/C=C1\CN[C]C1Cl: energy change 34.6 ± 0.8 kcal/mol   barrier 87.1 ± 2.2 kcal/mol
- C[C@@H]([C@@H]1CCNC1)[C@@H](Cl)C#N: energy change -15.3 ± 0.8 kcal/mol   barrier 90.0 ± 0.8 kcal/mol

* * *

C=C(C)/C=C(\F)CPCC
- CCP1CC1(F)C=C(C)C: energy change 2.9 ± 0.7 kcal/mol   barrier 46.4 ± 0.7 kcal/mol
- CCPCC1(F)C=C(C)C1: energy change 6.9 ± 0.7 kcal/mol   barrier 51.6 ± 0.7 kcal/mol  (ring closure (ring of 4))
- C=C(C)[C@@H]1[C@@H](F)CP1CC: energy change -5.5 ± 0.7 kcal/mol   barrier 58.2 ± 2.1 kcal/mol
- C=C(C)CC1(F)CP1CC: energy change 3.5 ± 0.7 kcal/mol   barrier 64.1 ± 0.7 kcal/mol

* * *

CCSN1OC[C@@H](C)[C@H]1O
- CCSNOCC(C)C=O: energy change 8.8 ± 0.7 kcal/mol   barrier 40.3 ± 0.7 kcal/mol
- CC=S.C[C@@H]1CON[C@@H]1O: energy change 15.3 ± 0.7 kcal/mol   barrier 57.3 ± 0.7 kcal/mol

* * *

COCC(=S)C(C)(C)N
- CO/C=C(/S)C(C)(C)N: energy change 1.0 ± 0.6 kcal/mol   barrier 58.8 ± 0.6 kcal/mol  ([1,3] hydrogen shift)
- CC(C)=N.COC[C]S: energy change 61.9 ± 0.6 kcal/mol   barrier 63.6 ± 0.6 kcal/mol
- C.CC(C)(N)C(=S)C=O: energy change -1.7 ± 0.6 kcal/mol   barrier 90.3 ± 2.1 kcal/mol  (loss of methane)
- CC1(C)NC1=S.COC: energy change 34.5 ± 0.6 kcal/mol   barrier 97.3 ± 0.7 kcal/mol

* * *

C[C@@H]1CC(=S)OC[C@@H]1C
- C=C(C)C(C)CC(=O)S: energy change 1.2 ± 0.6 kcal/mol   barrier 57.3 ± 0.7 kcal/mol
- C[C@H](CC=S)[C@@H](C)C=O: energy change 12.9 ± 0.6 kcal/mol   barrier 72.2 ± 0.7 kcal/mol
- C[C@H](C=C=S)[C@@H](C)CO: energy change 23.9 ± 0.6 kcal/mol   barrier 77.0 ± 0.6 kcal/mol

* * *

BS/C(=C\C)C(=S)Cl
- BSC(=C=S)C(C)Cl: energy change 6.2 ± 0.6 kcal/mol   barrier 42.2 ± 0.6 kcal/mol  ([1,3] shift of a group)

* * *

C=C(F)C=N.O/C=C(/Cl)C=S
- N=C[C@@]1(F)CSC=C(Cl)[C@@H]1O: energy change -30.7 ± 0.8 kcal/mol   barrier 26.8 ± 0.8 kcal/mol  ([4+2] cycloaddition)
- C=C(F)[C@@H]1NSC=C(Cl)[C@@H]1O: energy change -18.3 ± 0.8 kcal/mol   barrier 26.8 ± 0.8 kcal/mol  ([4+2] cycloaddition)
- O/C=C(/Cl)C1CC(F)=CNS1: energy change -12.6 ± 0.8 kcal/mol   barrier 32.0 ± 0.8 kcal/mol  ([4+2] cycloaddition)
- C[C@@](F)(C=N)[C@](Cl)(C=O)C=S: energy change -15.0 ± 0.8 kcal/mol   barrier 38.1 ± 0.8 kcal/mol  (addition)

* * *

N#C/C=C1\CCOC1F
- N#C[C@@H]1[C@@H]2OCC[C@]12F: energy change 21.7 ± 0.6 kcal/mol   barrier 54.7 ± 0.6 kcal/mol
- N=C=CC1=CCOC1F: energy change 23.4 ± 0.6 kcal/mol   barrier 64.4 ± 0.6 kcal/mol  ([1,5] hydrogen shift)
- N#C/C=C(/C=O)CCF: energy change 4.2 ± 0.6 kcal/mol   barrier 77.9 ± 0.6 kcal/mol
- C=C/C(=C\C#N)C(O)F: energy change 7.2 ± 0.7 kcal/mol   barrier 82.0 ± 0.6 kcal/mol
- N#CC/C(=C\F)CC=O: energy change 7.7 ± 0.6 kcal/mol   barrier 83.5 ± 2.1 kcal/mol
- N=C=C=C1CCOC1F: energy change 38.8 ± 0.6 kcal/mol   barrier 108.5 ± 0.6 kcal/mol